Loss of ammonia, calculated reaction energy (gas phase, electronic energies; products apart; closed-shell steps only; machine-learned potential, ±2 kJ/mol)

reaction energy in kJ/mol
- COCC(F)(S)C(N)N → COCC(F)(S)C=N.N: 75
- C[BH-]1C(CCSN)[S+]1N → C[BH-]1C(CC=S)[S+]1N.N: 45
- COCCC(N)N → COC/C=C\N.N: 59
- CC/C(CN)=C(\Cl)C(C)S → C=C(CC)/C(Cl)=C(\C)S.N: 47
- NC1C=C=CCN1 → C1=CC=NCC=1.N: 121
- CCC(N)(CF)OC → C/C=C(\CF)OC.N: 80
- COCCC(N)N → COC/C=C/N.N: 64
- NC1(N)C=COC1 → N.Nc1ccoc1: 7
- C=C[C@H](CC)C[C@@H](C)N → C=CC(/C=C/C)CC.N: 61
- C/C(=C/CN)SN → CC(=S)/C=C/N.N: -23
- C[C@H](N)[C@@]1(C)C=CCO1 → C=CC1(C)C=CCO1.N: 78
- CC(C)OC(N)(O)CN → CC(C)OC(=O)CN.N: -15